Computed reactant, transition state and product (electronic energies, gas phase; from a machine-learned potential, ±0.6 kcal/mol)

C/C(F)=C1/C(=O)C1S → C=C(F)C(=C=O)CS

Reactant (Å):
C -0.9 1.5 -1.1
C 0.4 1.2 -0.4
F 1.2 2.3 -0.4
C 0.7 0.1 0.1
C 1.6 -0.8 0.9
O 2.6 -1.0 1.5
C 0.2 -1.3 0.4
S -1.1 -1.5 1.6
H -1.5 2.3 -0.6
H -1.5 0.6 -1.1
H -0.7 1.8 -2.1
H 0.2 -2.1 -0.4
H -0.6 -2.5 2.3

Transition state (Å), 37.5 kcal/mol above it:
C -1.0 1.4 -0.2
C 0.3 1.2 0.2
F 1.1 2.2 0.6
C 0.8 -0.1 0.0
C 2.0 -0.5 0.3
O 3.0 -1.0 0.6
C -0.2 -1.0 -0.6
S -1.4 -1.7 0.4
H -1.3 2.5 -0.5
H -1.8 1.0 0.4
H -0.9 0.4 -1.0
H 0.3 -1.7 -1.4
H -0.7 -2.7 1.0

Product (Å), at -25.9 kcal/mol:
C -1.0 1.8 0.0
C 0.2 1.3 0.2
F 1.2 2.0 0.6
C 0.7 -0.1 -0.1
C 1.9 -0.4 0.1
O 3.0 -0.7 0.3
C -0.3 -1.1 -0.7
S -1.5 -1.8 0.5
H -1.2 2.8 0.3
H -1.8 1.2 -0.3
H -0.8 -0.7 -1.5
H 0.3 -2.0 -1.1
H -0.6 -2.3 1.4

Bond lengths, start to saddle to product (Å; atoms in order): C1–H11 1.09, 1.32, 2.93; C5–C7 1.51, 2.43, 2.43; C7–H11 4.18, 1.63, 1.09


CCC(N)C1(C)NN1 → CCC(N)/C(C)=[NH+]/[NH-] (ring opening)

Reactant (Å):
C 1.7 -1.0 -1.0
C 1.1 0.4 -1.0
C 0.4 0.8 0.3
N -0.1 2.1 0.3
C -0.8 -0.2 0.6
C -1.8 -0.4 -0.4
N -0.4 -1.3 1.5
N -1.3 -0.2 2.0
H 2.3 -1.2 -1.9
H 2.4 -1.1 -0.1
H 1.0 -1.8 -0.9
H 0.4 0.5 -1.8
H 1.9 1.1 -1.1
H 1.1 0.7 1.1
H 0.6 2.8 0.2
H -0.7 2.3 -0.5
H -2.2 0.5 -0.8
H -1.4 -0.9 -1.3
H -2.6 -1.0 -0.0
H -1.0 -2.1 1.3
H -0.7 0.4 2.5

Transition state (Å), 49.7 kcal/mol above it:
C 1.8 -0.7 -1.2
C 1.1 0.6 -1.1
C 0.4 0.8 0.3
N -0.1 2.2 0.5
C -0.8 -0.1 0.5
C -1.6 -0.6 -0.6
N -0.8 -1.7 1.9
N -1.1 -0.3 1.8
H 2.2 -0.9 -2.1
H 2.6 -0.8 -0.4
H 1.1 -1.6 -0.9
H 0.3 0.7 -1.9
H 1.8 1.4 -1.3
H 1.1 0.6 1.0
H 0.7 2.8 0.5
H -0.8 2.4 -0.2
H -2.0 0.2 -1.2
H -1.1 -1.3 -1.2
H -2.5 -1.2 -0.2
H -1.6 -2.2 2.2
H -0.8 0.3 2.5

Product (Å), at 8.4 kcal/mol:
C 2.0 -0.5 -0.9
C 1.1 0.8 -0.9
C 0.2 0.9 0.3
N -0.5 2.2 0.3
C -0.7 -0.2 0.4
C -1.7 -0.6 -0.7
N -1.4 -2.1 1.7
N -0.7 -1.0 1.5
H 2.7 -0.5 -1.7
H 2.6 -0.5 0.0
H 1.4 -1.4 -0.9
H 0.5 0.8 -1.8
H 1.8 1.7 -1.0
H 0.9 0.9 1.2
H 0.1 3.0 -0.0
H -1.3 2.1 -0.3
H -1.7 0.1 -1.5
H -1.4 -1.6 -1.1
H -2.7 -0.7 -0.2
H -1.2 -2.4 2.6
H -0.0 -0.7 2.2

Changing bonds at start, saddle and product (Å; atoms numbered as listed): C5–N7 1.45, 2.08, 2.34